Easiest calculated reactions found for C=C, by partner (electronic energies, gas phase; relative to separate molecules; closed-shell steps only)

| partner | products | barrier (kcal/mol) | reaction energy (kcal/mol) |
|---|---|---|---|
| ozone | C1COOO1 | 4.1 ± 0.2 | -55.5 ± 0.3 |
| methyl azide | CN1CCN=N1 | 18.4 ± 0.4 | -28.6 ± 0.4 |
| furan | C1=C[C@@H]2CC[C@H]1O2 | 23.4 ± 0.3 | -14.0 ± 0.3 |
| phosphaethene | C1CPC1 | 29.4 ± 2.0 | -31.1 ± 0.3 |
| hydroxylamine | CCNO | 52.3 ± 0.3 | -23.3 ± 0.3 |
| methyl vinyl ether | C=CC(C)OC | 58.7 ± 2.0 | -24.0 ± 0.2 |